[1,3] shift of a group, calculated reaction energy (electronic energies, gas phase; closed-shell steps only)

(reaction energy; eV)
- CC1=NOC/C1=C1/NO1 → CC1=NOCC12NC2=O: -1.84 ± 0.03
- FC1=C2CC2CO1 → O=C(F)[C@]12C[C@H]1C2: -1.68 ± 0.02
- ClC1=C2CCC(CO2)C1 → O=C1CC[C@H]2C[C@]1(Cl)C2: -2.46 ± 0.03
- N#CC#COCCl → N#CC(=C=O)CCl: -1.66 ± 0.02
- FC=C=CBr → C#CC(F)Br: 0.00 ± 0.02
- CC1(N=S)CS1 → CC1([S-])C[N+]1=S: 1.28 ± 0.09
- C=C(C)C(O)NC → CN/C=C(\C)CO: 0.08 ± 0.02
- FC1=NOCS1 → FC(=S)N1CO1: 0.96 ± 0.02
- BC1=C(OCC)NCC1 → BC1(CC)CCNC1=O: -0.81 ± 0.03
- C#C[C@@](N)(F)O[C@@H](C)O → CC(O)OC=C=C(N)F: 0.30 ± 0.03
- ClC#CC1NO1 → ClC1=C=CNO1: -0.39 ± 0.02
- C=C1CC1(F)OC → COC1=C(CF)C1: 0.66 ± 0.02
- C/C=C1/O[C@@H](Br)C[C@]2(C)CN12 → C[C@@H]1C[C@@]2(C)C[C@H](Br)OC1=N2: 0.98 ± 0.03
- COC(=O)CCCS(C)(=O)=O → C=S(C)(=O)OCCC(=O)OC: 2.43 ± 0.03